Calculated relative energies of isomers, kJ/mol (gas phase, electronic energies; best shapes found)

CC1=C(C=S)C(CCl)O1  0
C=C=C(C=S)C(O)CCl  44 ± 3
C#C/C(=C\S)C(O)CCl  44 ± 3

---

C=C1OC(O)C(=N)C1=S  0
C=C(OC=O)C(=S)C=N  13 ± 3
C=C1OCOC(=N)C1=S  24 ± 3
C=C=C(S)C(=N)OC=O  40 ± 3
C=C(OC=O)C(S)=C=N  41 ± 3
C=C(O)C(=C=N)SC=O  41 ± 3
C/C(OC=O)=C1\SC1=N  48 ± 3
C=C(OC=O)C([S-])=C=[NH2+]  109 ± 3

---

CC#C/C(C=N)=C/CC  0
CC#CC(=C/C)/C=N/C  15 ± 3
C=C/C(C#CC)=C\NC  21 ± 3

---

CCC(=O)C(C)CC  0
CCC(C)CC(C)=O  2 ± 1
CC/C(C)=C/C(C)O  61 ± 1
C=C[C@@H](O)[C@@H](C)CC  76 ± 1
CC[C@H](C)[C@@H]1O[C@H]1C  102 ± 1

---

O=C1CNC1=S  0
O=C1CN=C1S  36 ± 2
OC1=CNC1=S  112 ± 2

---

CS[C@]1(C)OC[C@H](C)O1  0
CCC(=S)OC(C)CO  6 ± 3
CS[C@H]1COC[C@H](C)O1  46 ± 3
C=C(OC(C)CO)SC  77 ± 3

---

C=C(CNC)C(=O)C=O  0
CNCC1=C(C=O)OC1  96 ± 3
CN/C=C1/CO/C1=C/O  96 ± 3
CN1CC2=C(OC2)C1O  155 ± 3
C[NH+]1CC(=C([O-])C=O)C1  162 ± 3

---

CC1(F)C=NCC=C1Cl  0
CC1(F)C=[NH+][CH-]C=C1Cl  39 ± 3
C[C@]1(F)[C@@H]2N=CC[C@@]21Cl  58 ± 3

---

ClC1=CCC[C@H]2N[C@@]12Cl  0
C=C/C(Cl)=C(Cl)\N=C\C  3 ± 3
C=C/N=C(Cl)/C(Cl)=C\C  14 ± 3
C=C/N=C(\Cl)C(Cl)C=C  23 ± 3
C=CN/C(Cl)=C(/Cl)C=C  41 ± 3
C=CNC1(Cl)CC=C1Cl  60 ± 3

---

CC=C=C1S[SiH2]OC1Br  0
C/C=C1/[SiH2]OC(Br)C1=S  7 ± 3
CC1=C=C(S)C(Br)O[SiH2]1  126 ± 3
CC#CC(=S)C(Br)O[SiH3]  158 ± 3
CC#C/C(S)=C(/Br)O[SiH3]  168 ± 3
C=C=C=C(S)C(Br)O[SiH3]  211 ± 3
CC#C[C-]1[SH+][SiH2]OC1Br  229 ± 3